Ring opening, calculated (gas phase, electronic energies; machine-learned potential)

barrier, reaction energy in kJ/mol
C=CN(S)C1=NCNN(C)O1>>C=CN(S)/C([O-])=N/C/[NH+]=N/C  22 ± 3  -1 ± 3
CCC1=C=C(N=O)O1>>CCC(=O)C#CN=O  53 ± 9  -253 ± 9
CCC1=C=C(N=O)O1>>CCC#CC(=O)N=O  55 ± 9  -286 ± 9
ClC12NN=C1OO2>>N=NC1=C(Cl)OO1  76 ± 3  -153 ± 2
CC1(O/C(Br)=C/N)C=CC1>>C=C/C=C(/C)O/C(Br)=C/N  178 ± 3  -52 ± 3